Calculated reactions (gas phase, electronic energies; relative to separate molecules; closed-shell steps only; machine-learned potential)

N#C/[CH:1]=C\[CH3:2].[CH:3]#[N:4]>>N#C[CH:1](C=[CH2:2])[CH:3]=[NH:4]
broken C2–H5; formed C1–C3, H5–N4
ΔE = -2.6 ± 0.5 kcal/mol   barrier 39.2 ± 0.5 kcal/mol

C/[CH:1]=C\C#[N:2].[CH:3]#[N:4]>>C[CH:1]1C=C=[N:2][CH:3]=[N:4]1
formed C1–N4, N2–C3
ΔE = 32.8 ± 0.5 kcal/mol   barrier 46.6 ± 0.5 kcal/mol

N#C/[CH:1]=C\[CH3:2].[CH:3]#[N:4]>>N#C[CH:1](C=[CH2:2])[N:4]=[CH2:3]
broken C2–H5; formed C1–N4, H5–C3
ΔE = 6.2 ± 0.5 kcal/mol   barrier 47.3 ± 0.5 kcal/mol

C/C=[CH:1]\C#[N:2].[CH:3]#[N:4]>>CC=[C:1]=C=[N:2][CH:3]=[NH:4]
broken C1–H5; formed N2–C3, H5–N4
ΔE = 31.0 ± 0.5 kcal/mol   barrier 52.9 ± 0.5 kcal/mol

C/[CH:1]=C\C#[N:2].N#[CH:3]>>C[CH:1](C=C=[NH:2])[C:3]#N
broken C3–H4; formed C1–C3, N2–H4
ΔE = 0.4 ± 0.5 kcal/mol   barrier 62.3 ± 0.5 kcal/mol

C/[CH:1]=[CH:2]\C#N.[CH:3]#[N:4]>>C[C@H:1]1[C@@H:2](C#N)[CH:3]=[N:4]1
formed C1–N4, C2–C3
ΔE = 2.7 ± 0.5 kcal/mol   barrier 69.8 ± 0.5 kcal/mol

C[Si](C)(C)/C=[CH:1]/C#[N:2].[CH:3]#[N:4]>>C[Si](C)(C)C=[C:1]=C=[N:2][CH:3]=[NH:4]
broken C1–H5; formed N2–C3, H5–N4
ΔE = 28.7 ± 0.7 kcal/mol   barrier 51.0 ± 0.7 kcal/mol

C[Si:1](C)(/C=C/C#N)[CH3:2].[CH:3]#[N:4]>>C[Si:1](C)(/C=C/C#N)/[N:4]=[CH:3]\[CH3:2]
broken Si1–C2; formed Si1–N4, C2–C3
ΔE = -17.4 ± 0.7 kcal/mol   barrier 71.2 ± 0.7 kcal/mol

C[Si](C)(C)/[CH:1]=[CH:2]/C#N.N#[CH:3]>>C[Si](C)(C)[CH:1]([CH2:2]C#N)[C:3]#N
broken C3–H4; formed C1–C3, C2–H4
ΔE = -28.7 ± 0.7 kcal/mol   barrier 76.8 ± 0.7 kcal/mol

C[Si](C)(C)/[CH:1]=C/C#[N:2].N#[CH:3]>>C[Si](C)(C)[CH2:1]C=C=[N:2][C:3]#N
broken C3–H4; formed C1–H4, N2–C3
ΔE = 10.1 ± 0.7 kcal/mol   barrier 77.3 ± 0.7 kcal/mol

C[Si](C)(/[CH:1]=[CH:2]/C#N)[CH3:3].[CH:4]#[N:5]>>C[Si]1(C)[CH2:1][CH:2](C#N)[CH:4]=[N:5][CH2:3]1
broken C3–H6; formed C1–H6, C2–C4, C3–N5
ΔE = -15.5 ± 0.7 kcal/mol   barrier 92.2 ± 0.7 kcal/mol

C[Si](C)(C)/C=[CH:1]/C#N.[CH:2]#[N:3]>>C[Si](C)(C)/C=[C:1](/C#N)[CH:2]=[NH:3]
broken C1–H4; formed C1–C2, H4–N3
ΔE = -9.0 ± 0.7 kcal/mol   barrier 92.6 ± 0.7 kcal/mol

N#Cc1ccc(/C=[CH:1]\C#N)[cH:2]c1.[CH:3]#[N:4]>>N#CC1=C[C@@H:2]2C(=C[C@@H:1](C#N)[N:4]=[CH:3]2)C=C1
formed C1–N4, C2–C3
ΔE = 9.9 ± 1.0 kcal/mol   barrier 42.6 ± 1.0 kcal/mol

COC(/C=[CH:1]\C#N)=[O:2].[CH:3]#[N:4]>>COC1=C[CH:1](C#N)[N:4]=[CH:3][O:2]1
formed C1–N4, O2–C3
ΔE = 4.8 ± 0.7 kcal/mol   barrier 39.1 ± 0.7 kcal/mol

COC(=O)/[CH:1]=C\C#[N:2].[CH:3]#[N:4]>>COC(=O)[CH:1]1C=C=[N:2][CH:3]=[N:4]1
formed C1–N4, N2–C3
ΔE = 32.9 ± 0.7 kcal/mol   barrier 48.2 ± 0.7 kcal/mol

COC(=O)/C=[CH:1]\C#[N:2].[CH:3]#[N:4]>>COC(=O)C=[C:1]=C=[N:2][CH:3]=[NH:4]
broken C1–H5; formed N2–C3, H5–N4
ΔE = 29.2 ± 0.7 kcal/mol   barrier 50.0 ± 0.7 kcal/mol

COC(=O)/[CH:1]=C\C#[N:2].N#[CH:3]>>COC(=O)[CH:1](C=C=[NH:2])[C:3]#N
broken C3–H4; formed C1–C3, N2–H4
ΔE = 0.2 ± 0.7 kcal/mol   barrier 63.8 ± 0.7 kcal/mol

COC(=O)/[CH:1]=C\C#[N:2].N#[CH:3]>>COC(=O)[CH2:1]C=C=[N:2][C:3]#N
broken C3–H4; formed C1–H4, N2–C3
ΔE = 7.9 ± 0.7 kcal/mol   barrier 78.7 ± 0.7 kcal/mol

CO[CH2:2]/C=[CH:1]\C#N.[CH:3]#[N:4]>>CO/[CH:2]=C\[CH:1](C#N)[CH:3]=[NH:4]
broken C2–H5; formed C1–C3, H5–N4
ΔE = -8.4 ± 0.6 kcal/mol   barrier 38.7 ± 0.6 kcal/mol

COC/[CH:1]=C\C#[N:2].[CH:3]#[N:4]>>COC[CH:1]1C=C=[N:2][CH:3]=[N:4]1
formed C1–N4, N2–C3
ΔE = 31.2 ± 0.7 kcal/mol   barrier 45.8 ± 0.6 kcal/mol

COC/[CH:1]=C\C#[N:2].N#[CH:3]>>COC[CH:1](C=C=[NH:2])[C:3]#N
broken C3–H4; formed C1–C3, N2–H4
ΔE = -1.8 ± 0.6 kcal/mol   barrier 60.8 ± 0.6 kcal/mol

CO/[CH:1]=[CH:2]\C#N.[CH:3]#[N:4]>>CO[C@H:1]1[C@@H:2](C#N)[CH:3]=[N:4]1
formed C1–N4, C2–C3
ΔE = 4.5 ± 0.6 kcal/mol   barrier 59.9 ± 0.6 kcal/mol

N#C/[CH:1]=C\[O:2][CH3:3].[CH:4]#[N:5]>>N#C[CH:1](C=[O:2])/[CH:4]=[N:5]\[CH3:3]
broken O2–C3; formed C1–C4, C3–N5
ΔE = -11.4 ± 0.6 kcal/mol   barrier 79.1 ± 0.6 kcal/mol

CO/[CH:1]=C\C#[N:2].N#[CH:3]>>CO[CH2:1]C=C=[N:2][C:3]#N
broken C3–H4; formed C1–H4, N2–C3
ΔE = 15.6 ± 0.6 kcal/mol   barrier 84.8 ± 0.6 kcal/mol

N#[CH:3].[SiH3]/[CH:1]=C/C#[N:2]>>N#[C:3][CH:1]([SiH3])C=C=[NH:2]
broken C3–H4; formed C1–C3, N2–H4
ΔE = -1.5 ± 0.5 kcal/mol   barrier 60.7 ± 0.5 kcal/mol

CS(=O)(=O)/[CH:1]=C\C#[N:2].[CH:3]#[N:4]>>CS(=O)(=O)[CH:1]1C=C=[N:2][CH:3]=[N:4]1
formed C1–N4, N2–C3
ΔE = 26.1 ± 0.7 kcal/mol   barrier 44.0 ± 0.7 kcal/mol

CS(=O)(/C=[CH:1]\C#N)=[O:2].[CH:3]#[N:4]>>CS1(=O)=C[CH:1](C#N)[N:4]=[CH:3][O:2]1
formed C1–N4, O2–C3
ΔE = 23.9 ± 0.7 kcal/mol   barrier 44.2 ± 0.7 kcal/mol

CS(=O)(/C=[CH:1]\C#N)=[O:2].N#[CH:3]>>CS(=O)(=C[CH:1](C#N)[C:3]#N)[OH:2]
broken C3–H4; formed C1–C3, O2–H4
ΔE = 15.8 ± 0.7 kcal/mol   barrier 48.8 ± 0.7 kcal/mol

CS(=O)(/[CH:1]=C\C#N)=[O:2].[CH:3]#[N:4]>>CS(=O)(=[C:1]=CC#N)[O:2][CH:3]=[NH:4]
broken C1–H5; formed O2–C3, H5–N4
ΔE = 43.9 ± 0.7 kcal/mol   barrier 54.9 ± 0.7 kcal/mol

N#C/C=C\S(=O)([CH3:1])=[O:2].[CH:3]#[N:4]>>N#C/C=C\S(=O)(=[CH2:1])[O:2][CH:3]=[NH:4]
broken C1–H5; formed O2–C3, H5–N4
ΔE = 41.5 ± 0.7 kcal/mol   barrier 56.7 ± 0.7 kcal/mol